Calculated reaction energies (gas phase, no zero-point energy; products apart; closed-shell steps only; machine-learned potential)

Reactions of NC1CCCC1=C=S

| product | reaction energy (kcal/mol) | kind |
|---|---|---|
| S=C[C@]12CCC[C@H]1N2 | 3 ± 1 |  |
| N=CCCCC=C=S | 13 ± 1 |  |
| S=C1N[C@H]2CCC[C@H]12 | 18 ± 1 |  |
| CCCC(=C=S)C=N | 7 ± 1 |  |

Reactions of CC[C@](N)(F)[C@@H](C)N

| product | reaction energy (kcal/mol) | kind |
|---|---|---|
| C/C=C(\N)C(C)N.F | 17 ± 1 | loss of hydrogen fluoride |
| CC/C(N)=C(/C)N.F | 20 ± 1 | loss of hydrogen fluoride |
| CCC(=N)C(C)N.F | 17 ± 1 | loss of hydrogen fluoride |
| C=CC(N)(F)CC.N | 18 ± 1 | loss of ammonia |
| CC/C(N)=C(\C)N.F | 19 ± 1 | loss of hydrogen fluoride |
| CC.CC(N)C(=N)F | 18 ± 1 | loss of ethane |

Reactions of O/N=C(/Cl)N=S

| product | reaction energy (kcal/mol) | kind |
|---|---|---|
| O=N/C(Cl)=N\S | -3 ± 2 | [1,5] hydrogen shift |
| ClC1=NOSN1 | -12 ± 2 |  |

Reactions of C=CC1C(Cl)=C1C(=C)C(N)=O

| product | reaction energy (kcal/mol) | kind |
|---|---|---|
| NC(=O)C1=C=C(Cl)C=CCC1 | -22 ± 1 | [3,3] sigmatropic shift |
| C=CC1=C(Cl)C/1=C(/C)C(N)=O | 0 ± 1 | [1,5] hydrogen shift |
| C=CC1=C(Cl)C1C=C.N=C=O | 19 ± 1 | loss of isocyanic acid |